Calculated relative energies of isomers, kcal/mol (electronic energies, gas phase; best shapes found; machine-learned potential, ±0.6 kcal/mol)

isomer,energy
CC([SiH3])C1=NCC=N1,0.0
C=CN=C=NC(C)[SiH3],25.9
C/C([SiH3])=N\C1=NC1C,45.5